Calculated reaction path (electronic energies, gas phase; ±0.6 kcal/mol)

CN(C)/C=C(/CO)C1CO1 → CN(C)/C=C(/CO)CC=O

23
reactant, positions in Å
C -2.67 0.85 -1.02
N -1.48 0.97 -0.20
C -1.74 0.84 1.22
C -0.34 0.41 -0.76
C 0.75 -0.18 -0.25
C 1.84 -0.63 -1.21
O 1.60 -0.32 -2.57
C 0.99 -0.54 1.17
C 2.19 -1.25 1.63
O 0.96 -1.96 1.49
H -3.13 -0.14 -0.95
H -3.40 1.60 -0.70
H -2.42 1.04 -2.06
H -2.70 1.30 1.43
H -0.98 1.37 1.79
H -1.77 -0.20 1.55
H -0.36 0.50 -1.84
H 2.80 -0.20 -0.89
H 1.94 -1.71 -1.17
H 1.71 0.63 -2.68
H 0.49 0.04 1.92
H 2.96 -1.53 0.93
H 2.52 -1.10 2.65

23
transition state, 40.8 kcal/mol above the reactant
C -2.63 1.04 -1.22
N -1.54 0.69 -0.33
C -1.84 0.79 1.09
C -0.38 0.27 -0.82
C 0.74 -0.28 -0.19
C 1.98 -0.44 -1.06
O 1.90 0.26 -2.30
C 0.77 -0.79 1.09
C 1.87 -1.57 1.72
O 1.47 -2.53 2.53
H -3.45 0.33 -1.10
H -2.98 2.04 -1.00
H -2.28 1.00 -2.25
H -2.63 1.52 1.22
H -0.95 1.11 1.63
H -2.17 -0.17 1.50
H -0.30 0.39 -1.90
H 2.86 -0.12 -0.50
H 2.12 -1.49 -1.31
H 2.24 1.15 -2.17
H -0.11 -0.80 1.71
H 2.59 -1.91 0.93
H 2.46 -0.72 2.20

23
product, -23.2 kcal/mol relative to the reactant
C -2.51 0.26 -1.13
N -1.43 0.67 -0.25
C -1.73 0.53 1.16
C -0.16 0.48 -0.73
C 1.00 0.15 -0.13
C 2.28 0.15 -0.94
O 2.17 0.63 -2.26
C 1.21 -0.38 1.27
C 0.85 -1.85 1.30
O 0.06 -2.35 2.07
H -2.69 -0.82 -1.10
H -3.42 0.78 -0.85
H -2.25 0.54 -2.16
H -2.76 0.84 1.32
H -1.09 1.19 1.74
H -1.62 -0.49 1.54
H -0.09 0.69 -1.80
H 3.04 0.72 -0.39
H 2.67 -0.87 -1.03
H 1.96 1.56 -2.22
H 0.66 0.13 2.05
H 1.35 -2.47 0.53
H 2.28 -0.31 1.51

Changing bonds at start, saddle and product (Å; atoms numbered as listed): C8-O10 1.45, 2.36, 2.41; C9-H23 1.08, 1.14, 2.11; C8-H23 2.21, 2.03, 1.10


CN(C)C(=O)C(N)CO → C=O.CN(C)/C(O)=C/N (loss of formaldehyde)

21
reactant, positions in Å
C 2.04 1.14 -1.36
N 1.06 0.19 -0.86
C 1.06 -1.12 -1.49
C 0.28 0.52 0.18
O 0.33 1.63 0.72
C -0.70 -0.54 0.70
N -1.78 -0.69 -0.27
C -1.18 -0.15 2.09
O -1.96 1.03 2.07
H 3.05 0.75 -1.21
H 1.92 2.07 -0.81
H 1.88 1.31 -2.42
H 1.82 -1.77 -1.06
H 1.29 -0.99 -2.55
H 0.08 -1.58 -1.42
H -0.18 -1.49 0.78
H -2.40 -1.43 0.04
H -2.34 0.15 -0.24
H -0.32 -0.04 2.76
H -1.82 -0.94 2.48
H -1.34 1.71 1.76

21
transition state, 49.0 kcal/mol above the reactant
C 2.15 1.01 -0.51
N 1.19 -0.07 -0.41
C 1.58 -1.27 -1.13
C -0.14 0.25 -0.32
O -0.42 1.55 -0.32
C -1.15 -0.66 -0.07
N -2.49 -0.36 -0.43
C -1.09 0.10 1.96
O -1.58 1.25 1.88
H 3.14 0.60 -0.32
H 1.93 1.78 0.22
H 2.14 1.47 -1.51
H 2.56 -1.58 -0.80
H 1.61 -1.09 -2.21
H 0.88 -2.08 -0.94
H -0.91 -1.71 -0.01
H -3.13 -0.95 0.08
H -2.72 0.60 -0.20
H -0.03 -0.05 2.18
H -1.74 -0.75 2.22
H -0.96 1.72 0.53

21
product, 39.0 kcal/mol relative to the reactant
C 1.70 0.73 -0.35
N 0.64 -0.24 -0.09
C 1.02 -1.55 -0.56
C -0.62 0.21 -0.55
O -1.09 1.34 0.06
C -1.36 -0.36 -1.52
N -2.60 0.16 -1.93
C 0.47 0.42 3.13
O -0.23 1.34 2.78
H 2.59 0.44 0.20
H 1.39 1.72 -0.01
H 1.95 0.79 -1.42
H 1.94 -1.85 -0.06
H 1.19 -1.58 -1.64
H 0.24 -2.27 -0.31
H -0.98 -1.19 -2.09
H -3.31 -0.55 -2.02
H -2.92 0.87 -1.29
H 0.81 -0.33 2.40
H 0.79 0.33 4.17
H -0.79 1.33 0.99

Changing bonds at start, saddle and product (Å; atoms numbered as listed): C6-C8 1.53, 2.16, 5.05; O9-H21 0.97, 1.56, 1.88; O5-H21 1.98, 1.02, 0.97


C=N[C@]1(C(=N)Cl)C[C@H]1O → C=N/C(CC=O)=C(/N)Cl

16
reactant, positions in Å
C -1.53 -0.97 -1.70
N -1.14 0.14 -1.24
C -0.11 0.20 -0.26
C 0.42 1.55 0.04
N 1.29 1.73 0.94
Cl -0.26 2.87 -0.87
C 0.88 -0.95 -0.07
C -0.17 -0.77 0.95
O 0.10 -0.36 2.23
H -2.33 -0.97 -2.43
H -1.11 -1.95 -1.42
H 1.54 2.71 1.05
H 1.88 -0.64 0.21
H 0.81 -1.76 -0.78
H -1.04 -1.41 0.91
H 0.77 0.34 2.17

16
transition state, 9.8 kcal/mol above the reactant
C -1.50 -1.37 -1.54
N -0.34 -0.83 -1.53
C 0.22 -0.31 -0.37
C 1.45 0.39 -0.45
N 1.94 1.02 0.58
Cl 2.26 0.45 -1.98
C -0.32 -0.59 1.02
C -0.82 0.77 0.86
O -0.21 1.80 1.36
H -1.86 -1.78 -2.47
H -2.16 -1.43 -0.67
H 2.79 1.53 0.37
H -1.06 -1.38 1.02
H 0.44 -0.71 1.78
H -1.75 0.94 0.32
H 0.88 1.56 1.25

16
product, -13.4 kcal/mol relative to the reactant
C -1.40 -1.49 -1.61
N -0.23 -0.98 -1.58
C 0.27 -0.36 -0.44
C 1.44 0.31 -0.53
N 2.03 0.98 0.51
Cl 2.37 0.32 -1.98
C -0.42 -0.39 0.91
C -1.07 0.94 1.12
O -0.56 1.84 1.75
H -1.73 -1.97 -2.52
H -2.10 -1.48 -0.77
H 2.81 1.56 0.26
H -1.15 -1.19 0.94
H 0.32 -0.55 1.70
H -2.03 1.11 0.60
H 1.40 1.41 1.18

Bond lengths, start to saddle to product (Å; atoms in order): C3-C8 1.55, 1.94, 2.44; O9-H16 0.97, 1.13, 2.08; N5-H16 1.93, 1.36, 1.01